Loss of ethane: 8 computed examples (gas phase, no zero-point energy; closed-shell steps only; from a machine-learned potential)

barrier in kJ/mol
CCC1(C)C(=O)OCN=C1Br>>CC.Cc1c(Br)ncoc1=O  286 ± 3
CCC/C(CO)=C(\N)Br>>C=C(CO)C(=N)Br.CC  297 ± 3
CC/C(O)=C(\Cl)C#N>>CC.N#CC(Cl)=C=O  391 ± 2
CC#CC(=S)C(O)CC>>CC.CC#CC(=S)C=O  398 ± 3
C/C=C(/CC)PN>>CC.CC=C=PN  407 ± 9
CCC(C)(N)B1C=C1Cl>>CC.CC(=N)B1C=C1Cl  424 ± 3
CCC1(CC)CCN1>>CC.CCC1=NCC1  429 ± 2
CC/C(C)=C(\CC)CN>>CC.CCC(C)=C=CN  445 ± 9